Calculated reactions, lowest barriers found (electronic energies, gas phase; products apart; closed-shell steps only; ±0.04 eV)

Reactant: N#CC(N)(CC(F)(F)F)C(F)F
Product: N=C(CC(F)(F)F)C(F)F.[C-]#[NH+]
Reaction energy: 1.51 eV
Barrier: 2.81 eV

Reactant: N#CC(N)(CC(F)(F)F)C(F)F
Product: N.N#C/C(=C/C(F)(F)F)C(F)F
Reaction energy: 0.93 eV
Barrier: 2.91 eV

Reactant: N#CC(N)(CC(F)(F)F)C(F)F
Product: F.N#CC(N)(C=C(F)F)C(F)F
Reaction energy: 1.37 eV
Barrier: 3.22 eV

Reactant: N#CC(N)(CC(F)(F)F)C(F)F
Product: N#CC(N)(C(F)F)C(F)(F)CF
Reaction energy: 0.75 eV
Barrier: 4.84 eV